Computed reactions, easiest found (gas phase, no zero-point energy; reactants and products apart; closed-shell steps only; from a machine-learned potential)

reactant: CC(C)[C@H]1[C@H](C)[C@@H]1C
product: C/C=C(/CC)C(C)C
reaction energy: -4 ± 1 kcal/mol
barrier: 77 ± 2 kcal/mol


reactant: C[Si]1(C2=C(Cl)OC2)C=N1
product: C=C(C(=O)Cl)[Si]1(C)C=N1
reaction energy: -30 ± 1 kcal/mol
barrier: 24 ± 1 kcal/mol

reactant: C[Si]1(C2=C(Cl)OC2)C=N1
product: C=O.C[Si]1(C#CCl)C=N1
reaction energy: 25 ± 1 kcal/mol
barrier: 79 ± 1 kcal/mol


reactant: C1=C(N2CN2)C1.NC1=COC1N
product: N=C1[C@H](N)O[C@@H]1[C@@H]1C/C1=N/CN
reaction energy: -88 ± 1 kcal/mol
barrier: 14 ± 2 kcal/mol